Substituent effects on [R]C[C+](C)C ([1,2] hydrogen shift), calculated (electronic energies, gas phase; lowest routes found; machine-learned potential)

R = dimethylamino: C[C+](C)CN(C)C → CC(C)C=[N+](C)C

R,barrier / kcal/mol,reaction energy / kcal/mol
methylthio,2.1 ± 0.4,-18.0 ± 0.4
methoxy,2.8 ± 0.2,-18.1 ± 0.2
hydroxy,3.4 ± 0.2,-11.9 ± 0.2
dimethylamino,3.7 ± 0.5,-45.6 ± 0.5
phenoxy,4.1 ± 0.5,-19.0 ± 0.5
acetoxy,5.4 ± 0.3,-10.0 ± 0.3
trifluoromethoxy,6.7 ± 0.6,-2.7 ± 0.6
fluoro,11.9 ± 0.3,+8.4 ± 0.3